Computed reactant, transition state and product (gas phase, electronic energies; machine-learned potential, ±3 kJ/mol)

C=C(N)/C(=C/NS)C(=C)OS → C=C(N)C(/C=N/S)=C(/C)OS ([1,5] hydrogen shift)

Start (Å)
C -0.4 -2.1 1.4
C -0.1 -0.8 1.2
N -0.1 0.1 2.3
C 0.0 -0.2 -0.1
C 0.8 -0.8 -1.0
N 1.1 -0.2 -2.3
S 1.5 -1.3 -3.5
C -0.6 1.1 -0.3
C -0.1 2.2 -0.8
O -1.9 1.0 0.2
S -2.5 2.3 1.0
H -0.5 -2.6 2.4
H -0.6 -2.7 0.5
H 0.7 0.7 2.2
H -0.1 -0.4 3.2
H 1.3 -1.7 -0.8
H 0.5 0.5 -2.6
H 2.8 -0.9 -3.7
H 1.0 2.2 -1.1
H -0.7 3.1 -0.9
H -2.0 2.0 2.2

Saddle point (Å), 100 kJ/mol above the start
C -0.6 -2.2 1.3
C -0.2 -0.9 1.3
N -0.1 -0.1 2.5
C 0.1 -0.2 0.1
C 0.9 -0.7 -0.9
N 1.2 -0.1 -2.1
S 1.6 -1.1 -3.4
C -0.6 1.0 -0.2
C -0.2 1.9 -1.3
O -1.8 1.1 0.4
S -2.1 2.6 1.1
H -0.7 -2.7 2.2
H -0.7 -2.7 0.4
H 0.7 0.4 2.5
H -0.2 -0.7 3.3
H 1.2 -1.8 -0.8
H 0.4 0.9 -2.1
H 2.6 -0.4 -3.8
H 0.8 2.3 -1.2
H -0.9 2.6 -1.6
H -1.6 2.3 2.3

Product (Å), -13 kJ/mol from the start
C -1.1 -2.1 1.2
C -0.4 -0.9 1.2
N 0.0 -0.3 2.3
C -0.1 -0.2 -0.1
C 1.0 -0.8 -0.9
N 1.6 -0.2 -1.8
S 2.8 -1.1 -2.7
C -0.7 0.9 -0.4
C -0.5 1.8 -1.5
O -1.7 1.3 0.5
S -1.5 2.7 1.3
H -1.2 -2.7 2.1
H -1.4 -2.5 0.3
H 1.0 0.1 2.2
H -0.0 -0.9 3.2
H 1.1 -1.9 -0.7
H -0.1 1.3 -2.4
H 3.3 -0.1 -3.3
H 0.2 2.6 -1.3
H -1.5 2.3 -1.8
H -0.8 2.1 2.4

Bond lengths, start to saddle to product (Å; atoms in order): N6-H17 1.01, 1.30, 2.37; C9-H17 2.49, 1.39, 1.09